SCCc1ccccc1 with 6 partners: lowest computed barriers found (gas phase, no zero-point energy; reactants and products apart; from a machine-learned potential, ±0.8 kcal/mol)

| partner | products | barrier (kcal/mol) | reaction energy (kcal/mol) |
|---|---|---|---|
| hydroxyborane | OBC1C=C(CCS)C=CC1 | 38.2 | +3.3 |
| methylborane | CBC1C=CCC(CCS)=C1 | 39.5 | +1.1 |
| cyclopentadiene | SCCC1=C[C@H]2C=C[C@@H]1[C@H]1C=CC[C@@H]21 | 35.2 | +3.3 |
| dimethylborane | CB(C)C1C=CCC(CCS)=C1 | 43.6 | +1.4 |
| methyl azide | CN1N=N[C@H]2C(CCS)=CC=C[C@H]21 | 33.3 | +4.6 |
| formic acid | O.O=CSCCc1ccccc1 | 45.5 | +1.9 |